Ring closure (ring of 5), calculated reaction energy (gas phase, electronic energies)

reaction energy in kcal/mol
CC(/C=N/N)=C(\C)C(O)=S | CC1=C(C)C(O)([S-])[N+](N)=C1 | 4 ± 1
C=CC(=S)C(=C)N=O | C=C1C([S-])=CC[N+]1=O | -4 ± 2
C=CC(=S)C(=C)N=O | O=[N+]=C1CCC=C1[S-] | -4 ± 2
CC(=C=N)SC(C)=C=NC#N | CC1=[S+][C-](C)C(=N)/C1=N\C#N | -26 ± 2
CC=C=CC(=O)CO | C/C=C1\C=C([O-])C[OH+]1 | 36 ± 1